Computed reactions, easiest found (gas phase, no zero-point energy; reactants and products apart; from a machine-learned potential, ±0.7 kcal/mol)

C#C/C(CC)=N/N1OO1.SC1CN=CO1

| product | barrier (kcal/mol) | reaction energy (kcal/mol) |
|---|---|---|
| C=C(/C(CC)=N/N1OO1)[C@H]1N=C[C@@H](S)O1 | 35.3 | -37.1 |
| CCC(/C=C/[C@H]1N=C[C@@H](S)O1)=N\N1OO1 | 35.3 | -38.4 |

---

COC(C)(C=O)N=C(C)C

| product | barrier (kcal/mol) | reaction energy (kcal/mol) |
|---|---|---|
| COC1OC(C)(C)N=C1C | 43.2 | -19.3 |
| C=C(C)/N=C(/C)C=O.CO | 53.2 | 16.7 |
| C=O.CC(C)=N/C(C)=C/O | 53.5 | 17.9 |
| C=C(C)/N=C(\C)C=O.CO | 53.8 | 14.4 |
| C=C(C)/N=C(\C)OC.C=O | 68.0 | 15.5 |
| CC(=C=O)N=C(C)C.CO | 68.4 | 19.1 |